Hydrogen shift: 11 computed examples (gas phase, electronic energies; closed-shell steps only; ±0.03 eV)

barrier in eV
CN(C)c1ccnc(S)n1 | CN(C)c1ccnc(=S)[nH]1 | 1.38
O=C(O)Cc1ccnc(S)n1 | O=C(O)Cc1ccnc(=S)[nH]1 | 1.42
CC(=O)Nc1ccncn1 | CC(=O)/N=C1/CC=NC=N1 | 3.86
C=C1N=CN=CN1 | Cc1ncncn1 | 2.36
CCN1NC[C@H](C)[C@@H]1C | CCN1[NH2+]CC(C)[C-]1C | 3.33
CC(=O)Cc1ccnc(O)n1 | CC(=O)Cc1ccnc(=O)[nH]1 | 1.76
Cc1ccnc([SiH3])n1 | CC1=CC=NC(=[SiH2])N1 | 2.55
CP(C)c1nccc(S)n1 | CP(C)C1=NC(=S)CC=N1 | 2.73
CC(C)c1nccc([SiH3])n1 | CC(C)=C1N=CC=C([SiH3])N1 | 3.34
C#CCc1nccc(CC(=O)O)n1 | C#CCC1=N/C(=C/C(=O)O)CC=N1 | 3.98
C[C@H]1CNC(=N)[C@H]1N | CC1C[NH2+]C([NH-])=C1N | 3.72